Computed reactant, transition state and product (electronic energies, gas phase; ±0.5 kcal/mol)

C=C(C)C(COC)=C(C)C → COCC1=C(C)CC1(C)C (ring closure (ring of 4))

26
reactant, positions in Å
C -1.59 -0.47 2.23
C -1.31 0.07 1.03
C -2.27 0.97 0.31
C -0.00 -0.16 0.36
C 0.78 1.10 0.07
O 0.60 1.48 -1.28
C 1.29 2.68 -1.56
C 0.45 -1.37 -0.02
C -0.30 -2.65 0.21
C 1.76 -1.56 -0.73
H -2.54 -0.28 2.71
H -0.88 -1.10 2.74
H -3.17 1.14 0.91
H -1.81 1.93 0.08
H -2.56 0.52 -0.64
H 0.43 1.91 0.73
H 1.84 0.96 0.28
H 2.36 2.56 -1.38
H 0.92 3.50 -0.94
H 1.13 2.91 -2.61
H 0.20 -3.25 0.97
H -0.31 -3.24 -0.71
H -1.32 -2.48 0.53
H 1.58 -2.02 -1.70
H 2.39 -2.26 -0.17
H 2.31 -0.64 -0.89

26
transition state, 41.5 kcal/mol above the reactant
C -0.74 -0.56 2.27
C -0.98 0.46 1.32
C -2.06 1.49 1.40
C -0.08 0.22 0.31
C 0.55 1.20 -0.62
O 0.45 0.74 -1.96
C 1.05 1.64 -2.85
C 0.30 -1.16 0.41
C -0.69 -2.25 0.07
C 1.73 -1.58 0.20
H -1.54 -0.99 2.88
H 0.25 -0.67 2.69
H -3.03 1.00 1.50
H -1.94 2.15 2.26
H -2.10 2.10 0.50
H 0.06 2.18 -0.52
H 1.61 1.34 -0.37
H 2.12 1.75 -2.64
H 0.58 2.63 -2.79
H 0.93 1.25 -3.85
H -0.53 -3.14 0.68
H -0.53 -2.55 -0.98
H -1.71 -1.92 0.19
H 1.88 -1.88 -0.84
H 1.96 -2.44 0.82
H 2.43 -0.78 0.43

26
product, 3.0 kcal/mol relative to the reactant
C -0.56 -0.70 1.98
C -0.81 0.65 1.35
C -1.55 1.84 1.84
C -0.11 0.36 0.24
C 0.28 1.12 -0.97
O -0.05 0.38 -2.13
C 0.39 1.03 -3.29
C 0.25 -1.05 0.69
C -0.36 -2.17 -0.14
C 1.73 -1.28 0.92
H -1.45 -1.32 2.14
H 0.03 -0.69 2.90
H -2.58 1.57 2.09
H -1.09 2.23 2.75
H -1.57 2.63 1.10
H -0.22 2.10 -0.98
H 1.36 1.31 -0.96
H 1.47 1.18 -3.28
H -0.09 2.01 -3.41
H 0.12 0.41 -4.14
H -0.23 -3.13 0.35
H 0.11 -2.22 -1.13
H -1.43 -2.00 -0.29
H 2.27 -1.27 -0.03
H 1.91 -2.24 1.40
H 2.15 -0.50 1.55

Bond lengths, start to saddle to product (Å; atoms in order): C1-C8 3.16, 2.21, 1.57


CCN1OO1 → CC[N+](=O)[O-] (ring opening)

10
reactant, positions in Å
C -1.17 -0.34 0.28
C -0.01 0.42 -0.32
N 1.14 0.31 0.59
O 1.85 -0.89 0.26
O 2.34 0.43 -0.17
H -2.06 -0.22 -0.33
H -0.94 -1.40 0.35
H -1.39 0.03 1.28
H -0.22 1.48 -0.39
H 0.28 0.04 -1.30

10
transition state, 20.1 kcal/mol above the reactant
C -1.16 -0.35 0.29
C -0.01 0.41 -0.34
N 1.19 0.21 0.51
O 1.74 -0.98 0.37
O 2.36 0.63 -0.20
H -2.05 -0.24 -0.33
H -0.93 -1.41 0.36
H -1.38 0.03 1.29
H -0.19 1.48 -0.36
H 0.23 0.05 -1.34

10
product, -76.0 kcal/mol relative to the reactant
C -1.11 -0.39 0.24
C 0.02 0.35 -0.44
N 1.34 0.11 0.22
O 1.51 -0.96 0.80
O 2.18 0.99 0.12
H -2.04 -0.16 -0.27
H -0.94 -1.46 0.22
H -1.20 -0.07 1.28
H -0.10 1.43 -0.44
H 0.16 0.02 -1.47

Changing bonds at start, saddle and product (Å; atoms numbered as listed): O4-O5 1.47, 1.81, 2.17


C/C=C(\C#CO)C(=O)Br → C/C=C(\C=C=O)C(=O)Br

14
reactant, positions in Å
C 1.20 1.41 0.99
C -0.21 0.98 0.89
C -0.66 -0.03 0.12
C 0.20 -0.82 -0.71
C 0.88 -1.50 -1.42
O 1.68 -2.21 -2.18
C -2.09 -0.43 0.06
O -2.53 -1.31 -0.61
Br -3.33 0.61 1.18
H 1.85 0.81 0.36
H 1.54 1.35 2.02
H 1.30 2.46 0.69
H -0.94 1.51 1.49
H 1.17 -2.88 -2.65

14
transition state, 35.5 kcal/mol above the reactant
C 1.22 1.65 1.19
C -0.06 0.97 0.86
C -0.12 -0.08 -0.02
C 0.97 -0.67 -0.73
C 0.85 -1.62 -1.52
O 0.40 -2.55 -2.22
C -1.41 -0.70 -0.30
O -1.62 -1.66 -1.08
Br -3.00 -0.08 0.53
H 2.05 1.20 0.66
H 1.40 1.60 2.27
H 1.16 2.71 0.93
H -0.97 1.32 1.33
H -0.78 -2.15 -1.66

14
product, -29.1 kcal/mol relative to the reactant
C 1.25 1.19 0.80
C -0.17 0.74 0.69
C -0.64 -0.26 -0.08
C 0.11 -1.15 -0.98
C 1.40 -1.15 -1.23
O 2.53 -1.19 -1.50
C -2.08 -0.60 -0.10
O -2.57 -1.47 -0.74
Br -3.27 0.46 1.04
H 1.95 0.62 0.21
H 1.57 1.14 1.85
H 1.33 2.24 0.51
H -0.89 1.28 1.28
H -0.44 -1.91 -1.51

Changing bonds at start, saddle and product (Å; atoms numbered as listed): O6-H14 0.96, 1.36, 3.06; C4-H14 2.99, 2.46, 1.08